Isomers by computed energy, kcal/mol (gas phase, electronic energies; best shapes found; from a machine-learned potential, ±0.7 kcal/mol)

isomer,energy
CC(=S)C(C)C(=O)C(C)C,0
CCC(=O)C(C)(C)C(C)=S,0
C[C@@H]1C(=O)C(C)(C)[C@@]1(C)S,4
C=C(C)[C@@](C)(S)[C@H](C)C=O,14

isomer,energy
C/N=C(/O)C(=N)C(C)/C=C/O,0
C=N/C(O)=C(\N)C(C)/C=C/O,7
CC(/C=C/O)[C-]1[NH2+]CN=C1O,28